Calculated reaction path (gas phase, no zero-point energy; machine-learned potential, ±0.4 kcal/mol)

CC([SiH3])C#N → CC=C=N[SiH3] ([1,3] shift of a group)

Reactant (Å):
C 0.3 -0.7 1.3
C -0.3 -0.4 -0.1
C -1.6 0.2 0.0
N -2.6 0.8 0.2
Si 0.8 0.7 -1.1
H 0.5 0.2 1.8
H 1.2 -1.3 1.2
H -0.4 -1.3 1.9
H -0.5 -1.4 -0.7
H 2.1 -0.0 -1.2
H 1.0 1.9 -0.5
H 0.2 0.9 -2.5

Transition state (Å), 53.6 kcal/mol above it:
C 0.4 -1.2 1.2
C -0.5 -0.8 0.0
C -1.3 0.3 0.1
N -1.7 1.4 -0.2
Si 0.3 1.1 -1.0
H 0.5 -0.4 1.9
H 1.4 -1.5 0.8
H 0.0 -2.0 1.7
H -0.7 -1.6 -0.7
H 1.7 0.6 -0.5
H 0.5 2.6 -0.8
H -0.0 0.8 -2.3

Product (Å), at 11.5 kcal/mol:
C -0.2 -1.5 1.8
C -0.5 -1.3 0.3
C -0.5 -0.1 -0.3
N -0.6 1.0 -0.8
Si 0.6 1.9 -1.6
H -0.0 -0.6 2.3
H 0.7 -2.2 1.9
H -1.0 -2.0 2.3
H -0.7 -2.2 -0.3
H 1.9 1.2 -1.6
H 0.7 3.2 -0.8
H 0.2 2.1 -2.9

Bond lengths, start to saddle to product (Å; atoms in order): C2–Si5 1.89, 2.33, 3.89; N4–Si5 3.69, 2.16, 1.74


CCC(=N)/N=C\S → CC/C(N)=N/C=S ([1,5] hydrogen shift)

Reactant (Å):
C 1.3 -1.6 0.1
C -0.2 -1.4 0.1
C -0.5 0.1 -0.2
N -1.0 0.5 -1.3
N -0.0 0.9 0.8
C -0.1 2.2 0.8
S -0.8 3.3 -0.4
H 1.8 -1.4 -0.8
H 1.5 -2.7 0.4
H 1.8 -1.0 0.9
H -0.6 -1.6 1.1
H -0.7 -2.0 -0.6
H -1.3 -0.3 -1.9
H 0.2 2.7 1.7
H -1.1 2.3 -1.2

Transition state (Å), 0.7 kcal/mol above it:
C 1.3 -1.6 0.1
C -0.2 -1.3 0.1
C -0.4 0.1 -0.1
N -1.0 0.6 -1.2
N -0.0 0.9 0.9
C -0.1 2.2 0.8
S -0.8 3.2 -0.4
H 1.8 -1.4 -0.8
H 1.5 -2.7 0.3
H 1.8 -1.0 0.9
H -0.6 -1.6 1.1
H -0.7 -1.9 -0.7
H -1.3 -0.2 -1.9
H 0.2 2.8 1.7
H -1.1 2.0 -1.1

Product (Å), at -11.6 kcal/mol:
C 1.3 -1.6 0.1
C -0.2 -1.3 0.1
C -0.4 0.2 -0.1
N -1.0 0.5 -1.2
N -0.0 1.0 0.9
C -0.2 2.3 0.8
S -0.8 3.3 -0.3
H 1.8 -1.4 -0.8
H 1.5 -2.7 0.3
H 1.8 -1.0 0.9
H -0.6 -1.6 1.1
H -0.7 -1.9 -0.7
H -1.3 -0.2 -1.9
H 0.2 2.8 1.7
H -1.2 1.5 -1.4

Bond lengths, start to saddle to product (Å; atoms in order): S7–H15 1.36, 1.47, 2.14; N4–H15 1.80, 1.47, 1.02